Calculated reactions, lowest barriers found (electronic energies, gas phase; products apart, ions in contact; machine-learned potential, ±2 kJ/mol)

{"reactant": "C/C(=C/CCS)C(C)Br", "reactions_kj_mol": [{"product": "C=C[C@@H](C)[C@@H](C)Br.C=S", "barrier": 186, "reaction_energy": 129}]}

{"reactant": "CN=C=[S+]COC", "reactions_kj_mol": [{"product": "C=[O+]CS/C=N/C", "barrier": 175, "reaction_energy": 138, "type": "[1,5] hydrogen shift"}, {"product": "C=O.CN=C=[S+]C", "barrier": 254, "reaction_energy": 7, "type": "loss of formaldehyde"}, {"product": "C=O.CN(C)C#[S+]", "barrier": 283, "reaction_energy": 10, "type": "loss of formaldehyde"}]}